Computed barriers and reaction energies (gas phase, no zero-point energy; reactants and products apart; closed-shell steps only; machine-learned potential)

reactant: CC/[CH:1]=[C:2](/C)F.CSN(CCl)[CH3:3]
product: CC[C@H:1]([C@H:2](C)F)[CH2:3]N(CCl)SC
bonds: broken C3–H4; formed C1–C3, C2–H4
barrier: 275 ± 9 kJ/mol
reaction energy: -99 ± 4 kJ/mol

reactant: CC/[CH:1]=[C:2](/C)F.CN(CCl)S[CH3:3]
product: CC[CH2:1][C:2](C)(F)[CH2:3]SN(C)CCl
bonds: broken C3–H4; formed C1–H4, C2–C3
barrier: 379 ± 4 kJ/mol
reaction energy: -101 ± 4 kJ/mol

reactant: CC/[CH:1]=[C:2](/C)F.CSN(CCl)[CH3:3]
product: CC[CH2:1][C:2](C)(F)[CH2:3]N(CCl)SC
bonds: broken C3–H4; formed C1–H4, C2–C3
barrier: 392 ± 4 kJ/mol
reaction energy: -92 ± 4 kJ/mol

reactant: C/N=C(\CC1CC1)[CH:1]1[CH2:2][CH2:3]1
product: C/N=C(\CC1CC1)[CH2:1][CH:3]=[CH2:2]
bonds: broken C1–C2, C3–H4; formed C1–H4
barrier: 262 ± 9 kJ/mol
reaction energy: -18 ± 3 kJ/mol

reactant: C/[N:2]=C(/C1CC1)[CH2:1]C1CC1
product: C[NH:2]/C(C1CC1)=[CH:1]/C1CC1
bonds: broken C1–H3; formed N2–H3
barrier: 366 ± 3 kJ/mol
reaction energy: 12 ± 3 kJ/mol

reactant: C=C/C([CH2:1]CCO)=[N:2]\C
product: C=C/C(=[CH:1]/CCO)[NH:2]C
bonds: broken C1–H3; formed N2–H3
barrier: 283 ± 3 kJ/mol
reaction energy: 3 ± 3 kJ/mol

reactant: C=C(C#CCC)C([NH2:1])=[O:2]
product: C=C(C#CCC)C(=[NH:1])[OH:2]
bonds: broken N1–H3; formed O2–H3
barrier: 210 ± 3 kJ/mol
reaction energy: 49 ± 3 kJ/mol

reactant: C=[C:1](C#[C:2]CC)[C:3](=O)[NH2:4]
product: C=[C:1]=C=[CH:2]CC.O=[C:3]=[NH:4]
bonds: broken C1–C3, N4–H5; formed C2–H5
barrier: 287 ± 3 kJ/mol
reaction energy: 123 ± 3 kJ/mol

reactant: C[CH2:2]C#CC(C(N)=O)=[CH2:1]
product: C[CH:2]=C=C=C(C(N)=O)[CH3:1]
bonds: broken C2–H3; formed C1–H3
barrier: 294 ± 3 kJ/mol
reaction energy: 27 ± 3 kJ/mol

reactant: NC(=O)C(C#[C:2]C[CH3:3])=[CH2:1]
product: NC(=O)C(=C=[C:2]1C[CH2:3]1)[CH3:1]
bonds: broken C3–H4; formed C1–H4, C2–C3
barrier: 326 ± 3 kJ/mol
reaction energy: 72 ± 3 kJ/mol

reactant: C=[C:1](C#CCC)[C:2](=O)[NH2:3]
product: C=[CH:1]C#CCC.O=[C:2]=[NH:3]
bonds: broken C1–C2, N3–H4; formed C1–H4
barrier: 347 ± 3 kJ/mol
reaction energy: 81 ± 3 kJ/mol

reactant: CC1=CN2C(=C1C)[S:1][CH2:2]2
product: CC1=C[N+](=[CH2:2])C([S-:1])=C1C
bonds: broken S1–C2
barrier: 120 ± 9 kJ/mol
reaction energy: 36 ± 9 kJ/mol

reactant: CC1=C[N:1]2C(=C1C)S[CH2:2]2
product: Cc1c[n-:1]c([S+]=[CH2:2])c1C
bonds: broken N1–C2
barrier: 137 ± 3 kJ/mol
reaction energy: 54 ± 3 kJ/mol

reactant: CC1=CN2[C:1](=C1C)[S:2][CH2:3]2
product: CC1=C(C)[C:1]2([S-:2])[N+](=C1)[CH2:3]2
bonds: broken S2–C3; formed C1–C3
barrier: 189 ± 3 kJ/mol
reaction energy: 163 ± 9 kJ/mol

reactant: C/[N:1]=C(\CS)[CH2:2][CH2:3][OH:4]
product: C[NH:1]C(CS)=[CH2:2].[CH2:3]=[O:4]
bonds: broken C2–C3, O4–H5; formed N1–H5
barrier: 144 ± 2 kJ/mol
reaction energy: 92 ± 2 kJ/mol

reactant: C/[N:2]=[C:1](/CCO)C[SH:3]
product: C[NH:2][C:1]1(CCO)C[S:3]1
bonds: broken S3–H4; formed C1–S3, N2–H4
barrier: 241 ± 2 kJ/mol
reaction energy: 21 ± 2 kJ/mol

reactant: OCC/C(=N/[CH3:2])[CH2:1][SH:3]
product: OCCC(N=[CH2:2])=[CH2:1].[SH2:3]
bonds: broken C1–S3, C2–H4; formed S3–H4
barrier: 257 ± 2 kJ/mol
reaction energy: 90 ± 2 kJ/mol

reactant: OCC/[C:1](C[SH:3])=N/[CH3:2]
product: OCC[CH:1](C[SH:3])N=[CH2:2]
bonds: broken C2–H4, S3–H5; formed C1–H5, S3–H4
barrier: 267 ± 9 kJ/mol
reaction energy: 16 ± 2 kJ/mol

reactant: C/[N:1]=C(\CS)[CH2:2]CO
product: C[NH:1]/C(CS)=[CH:2]/CO
bonds: broken C2–H3; formed N1–H3
barrier: 284 ± 2 kJ/mol
reaction energy: 24 ± 2 kJ/mol

reactant: C/N=C(\CS)[CH2:1][CH2:2][OH:3]
product: C/N=C(\CS)[CH:1]=[CH2:2].[OH2:3]
bonds: broken C1–H4, C2–O3; formed O3–H4
barrier: 300 ± 2 kJ/mol
reaction energy: 59 ± 2 kJ/mol